Calculated relative energies of isomers, kJ/mol (electronic energies, gas phase; best shapes found; machine-learned potential, ±3 kJ/mol)

CC1=CCC(C)O[Si]1(C)C < C/C=C/C=C(/C)[Si](C)(C)O < C=CC/C=C(/C)[Si](C)(C)O < C=CO[Si](C)(C)C(C)C=C < CC(=O)C/C=C(/C)[SiH](C)C
0, 33, 63, 102, 169

COC([O-])(CCC(=O)O)CC(N)=O < COC(O)(CCC(=O)O)CC(=N)[O-] < COC(O)(/C=C(/N)[O-])CCC(=O)O < CO[C@@]1(CC(N)=O)C[C@@]([O-])(O)CO1 < COC(O)([CH-]CC(=O)O)CC(N)=O
0, 8, 52, 72, 174

C=C(C)C1(F)CO1 < C=C(C)C(=C)OF < CC1=C(OF)CC1
0, 278, 303

O=C[SiH]1CN=C=NC1 < C1=N[C@@]2(CO2)N2C[Si@H]12 < C=NC1=NC=[SiH]CO1 < C1=NC2=NC[SiH]1CO2
0, 29, 48, 80

COC([O-])(CN)CN(C)C < COC(O)([CH-]N(C)C)CN < COC(O)([CH-]N)CN(C)C
0, 141, 178

C/C=C1/CC([O-])(OC)CN1 < CC#CCC([O-])(CN)OC < COC1(CN)C[C-]=C(C)O1 < [CH2-]C#CCC(O)(CN)OC < C[C-]=C=CC(O)(CN)OC < CC#CCC(O)([CH-]N)OC
0, 88, 142, 152, 166, 263